Computed reactions and their energies (gas phase, no zero-point energy; products apart; ±0.7 kcal/mol)

Start: C[Si@H](O)[C@@](C)(Br)C(C)(C)S
  C[C@@H](C(C)(C)S)[Si@@](C)(O)Br   reaction energy -36.1 kcal/mol
  C=C(C)[C@](C)(Br)[Si@H](C)O.S   reaction energy +19.4 kcal/mol  (loss of hydrogen sulfide)
  CC(Br)C(C)(C)S.C[SiH]=O   reaction energy +40.9 kcal/mol
  CC(C)=S.C[C@@H](Br)[Si@H](C)O   reaction energy +17.7 kcal/mol
  C[C@H]([Br+][Si@H](C)[O-])C(C)(C)S   reaction energy +27.1 kcal/mol
Start: C=CC(CN)C1=CNCC1
  C=C/C=C1/CCNC1.C=N   reaction energy +22.1 kcal/mol